Lowest calculated barriers found (electronic energies, gas phase; products in contact; from a machine-learned potential, ±0.3 kcal/mol)

reaction, barrier, reaction energy (kcal/mol)
C/C(Cl)=N/[OH2+]>>CC#[N+]O.Cl  16.5  +5.0
C/C(Cl)=N/[OH2+]>>C[N+]#CCl.O  18.5  -38.0
C/C(Cl)=N/[OH2+]>>ClC1=[NH+]C1.O  29.7  -20.6
C/C(Cl)=N/[OH2+]>>CC#[N+]Cl.O  34.3  -19.1
C/C(Cl)=N/[OH2+]>>C/C(Cl)=[NH+]/O  34.4  -23.9